Computed reactions and their energies (gas phase, electronic energies; products apart; closed-shell steps only; from a machine-learned potential, ±0.5 kcal/mol)

reaction, reaction energy (kcal/mol)
CS/C=C\N>>C.N=CC=S  19